Calculated barriers (electronic energies, gas phase; closed-shell steps only)

CC=C=NSCC

| product | barrier (kJ/mol) |
|---|---|
| CC=S.CCC#N | 107 ± 2 |
| C/C=C\N=S.C=C | 229 ± 2 |
| C/C=C/N=S.C=C | 232 ± 2 |
| C=C.CC=C=NS | 270 ± 2 |

---

C#C[C@@]12C[C@@H](C=CO1)S2

| product | barrier (kJ/mol) |
|---|---|
| C#CC(=S)C/C=C\C=O | 108 ± 3 |
| C#CC(=C)S/C=C\C=O | 221 ± 9 |

---

ON1COCN1

| product | barrier (kJ/mol) |
|---|---|
| C1N=NCO1.O | 143 ± 2 |
| C1=NNCO1.O | 167 ± 2 |
| NCOCN=O | 178 ± 2 |
| C=NN(O)CO | 288 ± 2 |
| C1=[NH+][N-]CO1.O | 306 ± 2 |
| COCNN=O | 364 ± 9 |

---

CCC(C#CN)(CC)CCl

| product | barrier (kJ/mol) |
|---|---|
| C=C.CCC(=C=CN)CCl | 235 ± 3 |
| CCC1(CC)CC1=C=N.Cl | 258 ± 3 |
| CCCC(Cl)(C#CN)CC | 271 ± 3 |
| CCC1(CCl)C=C(N)CC1 | 297 ± 9 |
| CCC(C=C=N)(CC)CCl | 302 ± 3 |
| CCC1(CC)/C(=C\N)C1Cl | 325 ± 9 |
| CCC(C)(CCl)CC#CN | 540 ± 3 |

---

CON1C=NN=CCC1

| product | barrier (kJ/mol) |
|---|---|
| CON1CC=CN=NC1 | 188 ± 3 |
| C1=NCCC=[N+]=N1.C[O-] | 198 ± 9 |
| C1=NC=NN=CC1.CO | 244 ± 9 |
| C1=NCCC=NN=1.CO | 310 ± 3 |

---

CC(C)C1(C)C(F)=C1S

| product | barrier (kJ/mol) |
|---|---|
| C/C(=C(/F)[C]S)C(C)C | 62 ± 3 |
| CC(C)C(C)C(F)=C=S | 205 ± 3 |
| C.CC(C)C1=C(F)C1=S | 289 ± 3 |

---

C=C(C)CC1(O)CCN1

| product | barrier (kJ/mol) |
|---|---|
| C=C(C)CC(=O)CCN | 158 ± 3 |
| C=C(C)C.O=C1CCN1 | 175 ± 3 |
| C=C(C)CC1=NCC1.O | 236 ± 3 |
| C=C.C=C(C)CC(=N)O | 258 ± 9 |
| C=C(C)CC1=CCN1.O | 259 ± 3 |
| C[C@@H]1CO[C@@]2(CCN2)C1 | 341 ± 3 |

---

CCC(C)(CN)B(N)SF

| product | barrier (kJ/mol) |
|---|---|
| CCC(C)(CN)SB(N)F | 240 ± 3 |
| C=CC(C)(CN)B(N)S.F | 309 ± 9 |
| C=N.CCC(C)B(N)SF | 410 ± 3 |